Partners for COCc1ccc(C)cc1: lowest calculated barriers found (gas phase, no zero-point energy; relative to separate molecules)

barrier and reaction energy in eV
borane → BC1C=C(COC)CC=C1C   1.51 ± 0.04   -0.08 ± 0.03
hydrogen chloride → COC[C@H]1C=C[C@](C)(Cl)C=C1   1.82 ± 0.03   +0.66 ± 0.03
nitrone → COCC1=C[C@@H]2ON(C)C[C@]2(C)C=C1   1.20 ± 0.05   +0.12 ± 0.04
methyl vinyl ether → COC[C@]12C=C[C@](C)(C=C1)[C@@H](OC)C2   1.83 ± 0.03   +0.13 ± 0.02
methylborane → CB[C@@H]1C=C(C)C=C[C@H]1COC   0.78 ± 0.04   -0.01 ± 0.04
ozone → COC(OOO)c1ccc(C)cc1   0.58 ± 0.09   -2.26 ± 0.02
hydrogen bromide → COC[C@H]1C=C[C@](C)(Br)C=C1   1.53 ± 0.04   +0.54 ± 0.04